Substitution at oxygen, calculated reaction energy and barrier (gas phase, no zero-point energy; relative to the pair in contact; products in contact; closed-shell steps only; from a machine-learned potential)

reaction energy, barrier in kcal/mol
C[S-].O=C1C=C(c2ccc([N+](=O)[O-])cc2)C(=O)N1 → CS[O-].O=Nc1ccc(C2=CC(=O)NC2=O)cc1: -5.8 ± 2.4, 5.7 ± 2.4
CC#[O+].N=C=NCCC(=O)O → CC(=O)O.N=C=NCCC#[O+]: -0.4 ± 0.8, 6.9 ± 0.8
N=C=NCO.O=[N+]=O → C=NC#[NH+].O=[N+]([O-])O: +1.5 ± 0.6, 18.2 ± 0.6
N=C=NCO.O=[N+]=O → N#[O+].[NH+]#CN([O-])CO: -0.3 ± 0.6, 20.2 ± 0.6
CS(=O)(=O)CN=C=N.O=[N+]=O → CS(=O)(=O)CN([O-])C#[NH+].N#[O+]: +7.6 ± 0.8, 24.6 ± 0.8
C[S-].N=C=NC[N+](=O)[O-] → CS[O-].N=C=NCN=O: +5.4 ± 0.7, 24.9 ± 0.7
C=[N+]([O-])[O-].CP(C)CN=C=N → C=N[O-].CP(C)CN([O-])C#[NH+]: +50.1 ± 0.8, 86.0 ± 0.8